Computed activation energies (gas phase, electronic energies; from a machine-learned potential, ±0.4 kcal/mol)

product, barrier (kcal/mol)

Reactions of N/N=C/C(=O)S
N/N=C/C(O)=S	32.1
NN=C=C(O)S	64.3
N=NCC(=O)S	68.7